Lowest calculated barriers found (gas phase, electronic energies; products apart)

**C[C@]1(F)C[C@@](Cl)([C@H](P)S)S1**

| product | reaction energy (eV) | barrier (eV) | kind |
|---|---|---|---|
| C[C@]1(F)C=C([C@H](P)S)S1.Cl | +0.97 ± 0.03 | 1.81 ± 0.03 | loss of hydrogen chloride |
| C[C@]1(F)C[C@](P)(Cl)[C@H](S)S1 | -0.51 ± 0.03 | 2.62 ± 0.09 |  |
| C=C(F)C[C@@](S)(Cl)[C@H](P)S | +0.49 ± 0.03 | 2.65 ± 0.09 |  |
| C[C@]1(F)C[C@@](Cl)(C=P)S1.S | +0.93 ± 0.03 | 2.65 ± 0.03 | loss of hydrogen sulfide |
| C=C(C)F.PC(S)C(=S)Cl | +1.14 ± 0.03 | 2.79 ± 0.09 | retro-[2+2] cycloaddition |
| C[C@]1(F)C[C@H](Cl)S1.PC=S | +1.12 ± 0.03 | 3.70 ± 0.03 |  |

* * *

**C=C(/N=C/C(C)(N)O)OC**

| product | reaction energy (eV) | barrier (eV) | kind |
|---|---|---|---|
| C=C(/N=C/C(C)=O)OC.N | +0.43 ± 0.03 | 1.73 ± 0.03 | loss of ammonia |
| C=C(/N=C/C(C)=N)OC.O | +0.73 ± 0.03 | 2.42 ± 0.03 | loss of water |
| C=C=NCC(C)(N)O.C=O | +1.08 ± 0.03 | 2.48 ± 0.03 | loss of formaldehyde |